Computed reactions, easiest found (electronic energies, gas phase; relative to separate molecules; products apart, ions in contact; closed-shell steps only)

C/C(N)=N/C(=O)CC=O

| product | reaction energy (kJ/mol) | barrier (kJ/mol) |
|---|---|---|
| CC(=N)/N=C(\O)CC=O | 31 ± 3 | 42 ± 3 |
| C/C(N)=[NH+]/C(=O)/C=C\[O-] | -1 ± 3 | 219 ± 3 |
| C/C(N)=N/C(O)=C\C=O | 45 ± 3 | 255 ± 3 |
| C/C(N)=N/C(=O)/C=C/O | 15 ± 3 | 262 ± 3 |
| C=C=O.CC(N)N=C=O | 119 ± 3 | 278 ± 3 |

---

C1=CONC=N1.COC1=CCS1

| product | reaction energy (kJ/mol) | barrier (kJ/mol) |
|---|---|---|
| CO[C@]12SC[C@H]1[C@@H]1C=N[C@H]2NO1 | -156 ± 4 | 98 ± 4 |
| COC1(N2C=CON=C2)CCS1 | -128 ± 4 | 105 ± 4 |
| CO[C@]12SC[C@H]1[C@H]1C=N[C@@H]2NO1 | -150 ± 4 | 109 ± 4 |
| C1=CONC[N-]1.COC1=CC=[S+]1 | 174 ± 9 | 209 ± 9 |
| C1=NC(COC2=CCS2)NOC1 | -99 ± 4 | 225 ± 9 |

---

CC(F)NC(=O)SCO

| product | reaction energy (kJ/mol) | barrier (kJ/mol) |
|---|---|---|
| C=O.CC(F)NC(O)=S | 101 ± 3 | 96 ± 3 |
| C=O.CC(F)NC(=O)S | 95 ± 3 | 214 ± 3 |
| C/C=N/C(=O)SCO.F | 92 ± 3 | 232 ± 3 |
| C=CNC(=O)SCO.F | 70 ± 3 | 233 ± 3 |

---

C[Si@H](O)[C@@]1(N)C[C@@]1(C)Cl

| product | reaction energy (kJ/mol) | barrier (kJ/mol) |
|---|---|---|
| C=C(C)[C@](N)(Cl)[Si@H](C)O | -45 ± 3 | 194 ± 3 |
| C[Si@H](O)[C@@]1([NH3+])[CH-][C@@]1(C)Cl | 251 ± 3 | 286 ± 3 |
| C[Si@H]([O-])[Cl+][C@]1(C)C[C@H]1N | 124 ± 3 | 287 ± 3 |
| C[C@@H](Cl)CC(=N)[Si@H](C)O | -40 ± 3 | 361 ± 3 |

---

CN[C@]1(N)CC[C@@]1(C)C[SiH2]F

| product | reaction energy (kJ/mol) | barrier (kJ/mol) |
|---|---|---|
| CC1(C[SiH2]F)CCC1=N.CN | 71 ± 3 | 233 ± 3 |
| C/N=C(\N)CCC(C)C[SiH2]F | -67 ± 3 | 248 ± 3 |
| CCC(C)(C[SiH2]F)/C(N)=N/C | -65 ± 3 | 259 ± 3 |
| CCC(C)(C[SiH2]F)C(=N)NC | -68 ± 3 | 263 ± 3 |

---

CP1CC1(C)F.O=c1o[nH]cc1O

| product | reaction energy (kJ/mol) | barrier (kJ/mol) |
|---|---|---|
| CC(F)CP(C)Oc1c[nH]oc1=O | -146 ± 4 | 179 ± 4 |
| CP1C[C@](C)(F)[C@@]2(ONC=C2O)O1 | -120 ± 4 | 255 ± 4 |

---

F/C=C1\OC1Br.[SiH3]CC1CC1

| product | reaction energy (kJ/mol) | barrier (kJ/mol) |
|---|---|---|
| F/C=C/C(Br)O[SiH2]CC1CC1 | -344 ± 3 | 186 ± 3 |
| F/C=C(\CC1CC1)C(Br)O[SiH3] | -319 ± 3 | 289 ± 3 |

---

CC1(F)CSc2n[bH-][nH+]n21

| product | reaction energy (kJ/mol) | barrier (kJ/mol) |
|---|---|---|
| Cc1csc2n[bH-][nH+]n12.F | 44 ± 3 | 192 ± 3 |
| C=C1CSc2n[bH-][nH+]n21.F | 73 ± 3 | 200 ± 3 |
| CC1(F)CSC2=N[BH-]=N[NH+]21 | 183 ± 3 | 276 ± 3 |
| C=C(F)CSC1=NNBN1 | 10 ± 3 | 277 ± 3 |
| C=C(F)CSC1=N[NH2+][BH-]=N1 | 182 ± 3 | 306 ± 3 |
| CC1(F)CSC(N=BN)=N1 | -52 ± 3 | 327 ± 3 |

---

ClC1[CH-][N+]#CO1.O[C@H](Cl)[C@@H]1CN1

| product | reaction energy (kJ/mol) | barrier (kJ/mol) |
|---|---|---|
| OC(Cl)C1C[NH+]1C1=N[CH-]C(Cl)O1 | -49 ± 4 | -8 ± 4 |

---

C#C/C=C(\[O-])OC=C

| product | reaction energy (kJ/mol) | barrier (kJ/mol) |
|---|---|---|
| C#CC#C[O-].C=CO | 65 ± 2 | 127 ± 2 |
| [CH-]=C=CC(=O)[OH+]C=[CH-] | 300 ± 2 | 329 ± 2 |

---

CC1=C(N)OC1.N/C=C(\Cl)CN

| product | reaction energy (kJ/mol) | barrier (kJ/mol) |
|---|---|---|
| C[C@]1([C@H](N)[C@@H](Cl)CN)COC1=N | -155 ± 4 | 118 ± 4 |
| C[C@]1([C@@H](N)[C@H](Cl)CN)COC1=N | -157 ± 4 | 139 ± 4 |

---

CCC(=CC(=S)SN)CC

| product | reaction energy (kJ/mol) | barrier (kJ/mol) |
|---|---|---|
| C/C=C(\C=C(/S)SN)CC | 48 ± 3 | 131 ± 3 |
| CCC1(CC)C=C(SN)S1 | 47 ± 3 | 145 ± 3 |
| CCC1(/C=C(\S)SN)CC1 | 87 ± 3 | 265 ± 3 |
| C=C(/C=C(\SC)SN)CC | 62 ± 3 | 286 ± 3 |
| C=C.CC/C=C/C(=S)SN | 114 ± 3 | 313 ± 9 |